Calculated barriers (gas phase, electronic energies; relative to the pair in contact; machine-learned potential, ±3 kJ/mol)

Reactant: C=[N+]([O-])[O-].CO/C=C/CCl
Product: CO/C=C/CC[N+](=O)[O-].[Cl-]
Barrier: 62 kJ/mol

Reactant: C=[N+]([O-])[O-].CO/C=C/CCl
Product: C=CC(OC)O[N+](=C)[O-].[Cl-]
Barrier: 71 kJ/mol

Reactant: C=[N+]([O-])[O-].CO/C=C/CCl
Product: C=[N+]([O-])OC/C=C/OC.[Cl-]
Barrier: 93 kJ/mol

Reactant: C=[N+]([O-])[O-].CO/C=C/CCl
Product: C=CC=O.CC[N+](=O)[O-].[Cl-]
Barrier: 117 kJ/mol


Reactant: COS(=O)(=O)OCN.[OH-]
Product: O.[CH2-]OS(=O)(=O)OCN
Barrier: 13 kJ/mol